Calculated start, saddle point and product (gas phase, electronic energies; ±3 kJ/mol)

C=C=C1CCNCO1 → C=CC(=O)CCN=C

Reactant (Å):
C 3.09 0.93 0.07
C 1.91 0.37 0.07
C 0.74 -0.22 -0.00
C -0.24 -0.03 -1.13
C -1.58 0.48 -0.57
N -1.84 -0.06 0.77
C -1.11 -1.26 1.01
O 0.32 -1.07 0.99
H 3.25 1.91 0.50
H 3.95 0.43 -0.35
H -0.38 -0.99 -1.63
H 0.18 0.66 -1.86
H -1.56 1.57 -0.50
H -2.39 0.20 -1.24
H -1.61 0.62 1.48
H -1.32 -1.65 2.00
H -1.38 -2.00 0.27

Transition state (Å), 162 kJ/mol above it:
C 2.41 1.19 0.73
C 1.34 0.47 0.43
C 0.85 -0.60 -0.33
C -0.08 -0.16 -1.45
C -1.39 0.32 -0.75
N -1.25 0.18 0.71
C -1.37 -1.04 1.15
O 0.66 -1.75 0.14
H 2.36 2.01 1.42
H 3.38 0.97 0.30
H -0.27 -1.02 -2.09
H 0.35 0.65 -2.04
H -1.59 1.37 -0.97
H -2.25 -0.27 -1.07
H -0.22 0.63 0.96
H -1.06 -1.26 2.16
H -1.85 -1.80 0.56

Product (Å), at -74 kJ/mol:
C 2.69 1.17 0.88
C 1.54 1.01 0.23
C 1.21 -0.27 -0.44
C -0.07 -0.33 -1.25
C -1.31 0.14 -0.49
N -1.39 -0.56 0.78
C -2.43 -1.26 0.98
O 1.95 -1.23 -0.39
H 2.95 2.10 1.36
H 3.40 0.35 0.93
H -0.20 -1.36 -1.58
H 0.06 0.30 -2.13
H -1.24 1.20 -0.27
H -2.20 -0.02 -1.11
H 0.82 1.82 0.18
H -2.52 -1.81 1.92
H -3.25 -1.34 0.26

Changing bonds at start, saddle and product (Å; atoms numbered as listed): N6–H15 1.01, 1.15, 3.31; C7–O8 1.44, 2.38, 4.59; C2–H15 3.80, 1.66, 1.08


CC(C)=CC(O)N(C)O → C/N=C(/O)C=C(C)C.O (loss of water)

Reactant (Å):
C -0.89 0.72 -1.53
C 0.53 0.73 -1.05
C 1.39 1.79 -1.68
C 1.05 -0.11 -0.14
C 0.34 -1.25 0.54
O 0.02 -2.31 -0.35
N -0.90 -0.83 1.19
C -0.66 0.14 2.25
O -1.37 -1.99 1.91
H -0.92 0.56 -2.61
H -1.50 -0.03 -1.03
H -1.35 1.69 -1.34
H 2.41 1.75 -1.31
H 1.41 1.67 -2.76
H 0.98 2.78 -1.47
H 2.09 -0.00 0.11
H 0.99 -1.70 1.29
H -0.23 -1.91 -1.19
H 0.06 -0.24 2.98
H -1.60 0.34 2.75
H -0.28 1.05 1.80
H -1.59 -2.59 1.19

Transition state (Å), 269 kJ/mol above it:
C -0.76 0.93 -1.54
C 0.62 0.75 -0.98
C 1.64 1.76 -1.44
C 0.95 -0.23 -0.13
C -0.01 -1.29 0.31
O -0.20 -2.32 -0.62
N -1.15 -0.99 1.01
C -1.10 0.23 1.81
O -0.46 -2.15 2.53
H -0.72 0.93 -2.64
H -1.45 0.16 -1.21
H -1.16 1.91 -1.25
H 2.62 1.56 -1.00
H 1.74 1.73 -2.53
H 1.33 2.77 -1.17
H 1.98 -0.31 0.21
H 0.34 -1.87 1.39
H -0.06 -1.95 -1.50
H -0.11 0.43 2.22
H -1.83 0.15 2.61
H -1.37 1.05 1.14
H -0.86 -3.00 2.31

Product (Å), at -167 kJ/mol:
C -0.71 1.22 -1.30
C 0.74 0.95 -1.08
C 1.68 1.94 -1.71
C 1.21 -0.09 -0.39
C 0.36 -1.13 0.25
O 0.57 -2.39 -0.22
N -0.49 -1.01 1.18
C -0.72 0.27 1.81
O -2.34 -2.98 2.24
H -0.91 1.37 -2.36
H -1.34 0.41 -0.93
H -1.00 2.14 -0.79
H 2.72 1.68 -1.53
H 1.51 2.00 -2.78
H 1.50 2.94 -1.31
H 2.28 -0.25 -0.30
H -1.66 -2.41 1.83
H 1.12 -2.34 -1.00
H 0.01 1.04 1.54
H -0.71 0.13 2.89
H -1.72 0.63 1.54
H -2.10 -3.86 1.97

Bond lengths, start to saddle to product (Å; atoms in order): C5–H17 1.09, 1.27, 2.87; N7–O9 1.44, 2.03, 2.90; O9–H17 2.46, 1.42, 0.97


C[BH-](C)/[NH+]=C\CC(=O)O → CBNC(C)CC(=O)O ([1,3] shift of a group)

Reactant (Å):
C -1.12 0.49 -0.48
N -0.78 -0.69 -0.13
C -0.25 1.66 -0.21
C -0.93 2.96 -0.57
O -2.01 3.06 -1.08
O -0.16 4.01 -0.24
H -2.06 0.66 -0.99
H -1.45 -1.41 -0.37
H 0.06 1.67 0.84
H 0.68 1.58 -0.77
H -0.64 4.80 -0.51
C 0.17 -2.55 1.37
B 0.56 -1.18 0.62
C 1.68 -1.36 -0.55
H -0.12 -3.34 0.66
H -0.63 -2.44 2.09
H 1.04 -2.94 1.91
H 0.84 -0.27 1.39
H 1.40 -2.13 -1.27
H 2.62 -1.67 -0.10
H 1.89 -0.45 -1.11

Transition state (Å), 166 kJ/mol above it:
C -0.39 0.23 -0.37
N -1.10 -0.19 0.71
C 0.25 1.58 -0.22
C -0.75 2.63 -0.62
O -1.73 2.43 -1.29
O -0.41 3.84 -0.15
H -0.71 -0.03 -1.37
H -1.79 -0.88 0.42
H 0.56 1.74 0.81
H 1.12 1.71 -0.86
H -1.09 4.46 -0.47
C -0.01 -2.50 1.14
B 0.29 -0.96 0.90
C 1.24 -1.05 -0.67
H -0.60 -2.95 0.34
H -0.56 -2.63 2.07
H 0.92 -3.08 1.21
H 1.01 -0.36 1.65
H 0.81 -1.80 -1.33
H 2.08 -1.49 -0.13
H 1.65 -0.24 -1.27

Product (Å), at -128 kJ/mol:
C 0.37 0.13 -0.95
N -0.27 -0.69 0.07
C 0.28 1.61 -0.57
C -1.13 2.10 -0.46
O -2.12 1.47 -0.71
O -1.18 3.38 -0.05
H -0.18 -0.01 -1.88
H -1.27 -0.53 0.09
H 0.78 1.79 0.38
H 0.79 2.23 -1.32
H -2.11 3.62 -0.02
C -0.65 -2.34 2.01
B 0.27 -1.59 0.99
C 1.82 -0.26 -1.18
H -1.71 -2.10 1.90
H -0.36 -2.10 3.04
H -0.54 -3.42 1.92
H 1.45 -1.78 0.98
H 1.91 -1.32 -1.42
H 2.43 -0.05 -0.30
H 2.21 0.32 -2.02

Bond lengths, start to saddle to product (Å; atoms in order): B13–C14 1.62, 1.84, 2.98; C1–C14 3.35, 2.10, 1.52